Computed reactions, easiest found (gas phase, electronic energies; relative to separate molecules)

Reactions of CBC.c1ccc(CC2CO2)cc1

| product | reaction energy (eV) | barrier (eV) |
|---|---|---|
| CB(C)C1(CC2CO2)C=CCC=C1 | 0.17 ± 0.04 | 1.89 ± 0.04 |
| CBC[C@H]1C=C[C@H](C[C@@H]2CO2)C=C1 | 0.68 ± 0.04 | 2.80 ± 0.04 |

Reactions of N[C@@H]1O[C@H]1OC(F)(F)F

| product | reaction energy (eV) | barrier (eV) |
|---|---|---|
| NC(C=O)OC(F)(F)F | -0.66 ± 0.03 | 0.84 ± 0.03 |
| N=CC(O)OC(F)(F)F | -0.62 ± 0.03 | 1.02 ± 0.03 |
| NC(O)[C]OC(F)(F)F | 1.80 ± 0.03 | 2.61 ± 0.03 |

Reactions of CC1CO1.CO

| product | reaction energy (eV) | barrier (eV) |
|---|---|---|
| COC(C)CO | -1.28 ± 0.01 | 1.94 ± 0.01 |